Computed activation energies (gas phase, electronic energies; relative to separate molecules; closed-shell steps only; ±0.6 kcal/mol)

**CC1C[B-]1(C=O)[N+]1(C)CC1=C=O**
- C=C1C(=O)CC(C)B(C=O)N1C: activation energy 33.4 kcal/mol
- C=C1C(=O)C(C)CB(C=O)N1C: activation energy 34.2 kcal/mol

* * *

**C=COC(N)C(=C)C**
- C/C(=C\N)CCC=O: activation energy 26.9 kcal/mol  ([3,3] sigmatropic shift)
- C/C(=C/N)CCC=O: activation energy 27.0 kcal/mol  ([3,3] sigmatropic shift)
- C=C(C)C=N.CC=O: activation energy 31.6 kcal/mol  (loss of acetaldehyde)
- C=C=O.CC(C)=CN: activation energy 40.8 kcal/mol  (loss of ketene)
- C=C(C)C=N.C=CO: activation energy 49.9 kcal/mol
- C=C1C[C@H](C)O[C@H]1N: activation energy 51.4 kcal/mol
- CC1=C(N)OCCC1: activation energy 66.2 kcal/mol
- C#C.C=C(C)C(N)O: activation energy 84.2 kcal/mol  (loss of acetylene)
- CC1(C)C=COC1N: activation energy 91.7 kcal/mol

* * *

**CCC(Cl)Cl.O=C=C1O[SiH2]1**
- CCC(Cl)(Cl)C(=O)C1O[SiH2]1: activation energy 46.6 kcal/mol  (addition)
- C[C@H](C(Cl)Cl)[C@@]1(C=O)O[SiH2]1: activation energy 50.2 kcal/mol  (addition)
- C[C@H](C(=O)[C@H]1O[SiH2]1)C(Cl)Cl: activation energy 51.1 kcal/mol  (addition)
- O=CC1(CCC(Cl)Cl)O[SiH2]1: activation energy 52.3 kcal/mol  (addition)

* * *

**C=C1CNC=C1CCl**
- N=CC(CCl)=C1CC1: activation energy 64.5 kcal/mol  ([1,5] shift of a group)
- C=C1[CH-][NH+]=CC1CCl: activation energy 66.3 kcal/mol  (hydrogen shift)
- CC1=C(CCl)C=NC1: activation energy 81.5 kcal/mol  ([1,5] hydrogen shift)